Calculated start, saddle point and product (gas phase, electronic energies; from a machine-learned potential, ±0.6 kcal/mol)

N[C@@]12C[C@@H]1CS2 → C=CCC(N)=S

13
reactant, positions in Å
N -1.23 1.64 -0.02
C -0.22 0.66 -0.11
C 0.65 0.26 1.02
C -0.13 -0.81 0.28
C 0.57 -1.30 -0.97
S 0.62 0.39 -1.70
H -1.42 1.92 0.93
H -2.09 1.36 -0.49
H 0.26 0.48 2.00
H 1.72 0.32 0.92
H -0.88 -1.38 0.80
H -0.05 -1.96 -1.58
H 1.55 -1.74 -0.83

13
transition state, 24.4 kcal/mol above the reactant
N -0.99 1.84 0.05
C -0.16 0.81 -0.12
C 0.40 0.03 1.01
C -0.06 -1.28 0.44
C 0.55 -1.46 -0.86
S 0.25 0.32 -1.74
H -1.09 2.26 0.95
H -1.60 2.14 -0.69
H -0.06 0.30 1.95
H 1.49 0.11 1.08
H -1.11 -1.51 0.54
H 0.10 -2.18 -1.52
H 1.64 -1.54 -0.87

13
product, -24.8 kcal/mol relative to the reactant
N -1.06 2.09 0.16
C -0.29 1.17 -0.45
C 0.32 0.14 0.47
C -0.10 -1.25 0.12
C 0.75 -2.23 -0.17
S -0.04 1.17 -2.08
H -1.21 2.08 1.15
H -1.50 2.80 -0.40
H 0.04 0.37 1.51
H 1.40 0.23 0.40
H -1.17 -1.44 0.11
H 0.41 -3.22 -0.41
H 1.82 -2.05 -0.18

Changing bonds at start, saddle and product (Å; atoms numbered as listed): C2–C4 1.53, 2.16, 2.50; C5–S6 1.84, 2.00, 3.98


C=C([SiH2]Cl)[N+]1(CC)[BH2-]C1 → C=C([SiH2]Cl)N(BC)CC

22
reactant, positions in Å
B -0.97 0.48 1.69
C -0.93 1.40 0.43
N -0.41 -0.01 0.23
C -1.28 -0.86 -0.60
C -1.30 -0.47 -2.07
C 1.00 -0.18 0.10
C 1.55 -1.12 -0.67
Si 2.21 0.79 1.17
Cl 2.71 -0.26 2.84
H -1.98 -0.08 1.99
H -0.09 0.56 2.50
H -0.16 2.14 0.27
H -1.81 1.57 -0.17
H -0.97 -1.89 -0.46
H -2.28 -0.76 -0.18
H -0.30 -0.48 -2.51
H -1.93 -1.16 -2.62
H -1.71 0.53 -2.20
H 2.63 -1.22 -0.69
H 0.99 -1.81 -1.28
H 3.43 0.89 0.36
H 1.74 2.13 1.56

22
transition state, 43.8 kcal/mol above the reactant
B -0.89 0.55 1.37
C -1.58 1.75 0.67
N -0.25 -0.31 0.29
C -1.10 -0.95 -0.70
C -1.08 -0.30 -2.08
C 1.11 -0.45 0.18
C 1.72 -1.26 -0.74
Si 2.25 0.55 1.28
Cl 2.36 -0.15 3.20
H -1.80 -0.13 1.86
H -0.15 0.84 2.29
H -1.19 2.16 -0.26
H -2.58 2.09 0.90
H -0.80 -2.00 -0.78
H -2.11 -0.93 -0.30
H -0.06 -0.20 -2.46
H -1.64 -0.90 -2.79
H -1.52 0.69 -2.04
H 2.80 -1.36 -0.72
H 1.19 -1.84 -1.47
H 3.60 0.38 0.71
H 1.88 1.97 1.30

22
product, -42.7 kcal/mol relative to the reactant
B -0.71 0.77 1.04
C -2.25 1.07 1.07
N -0.11 -0.14 0.14
C -0.91 -0.84 -0.86
C -0.88 -0.14 -2.21
C 1.28 -0.38 0.15
C 1.90 -1.19 -0.73
Si 2.39 0.42 1.42
Cl 2.00 -0.25 3.32
H -2.77 0.26 1.59
H 0.02 1.30 1.82
H -2.70 1.14 0.08
H -2.47 1.99 1.61
H -0.55 -1.86 -0.94
H -1.93 -0.89 -0.50
H 0.14 -0.03 -2.58
H -1.45 -0.70 -2.95
H -1.31 0.86 -2.13
H 2.97 -1.35 -0.64
H 1.40 -1.70 -1.53
H 3.75 -0.03 1.09
H 2.33 1.88 1.42

Changing bonds at start, saddle and product (Å; atoms numbered as listed): B1–H10 1.19, 1.23, 2.19; C2–N3 1.51, 2.48, 2.62; C2–H10 2.39, 2.23, 1.10


C[C@H](F)[C@@H](C)C1(N)CC1 → CCC(=N)[C@H](C)[C@H](C)F

23
reactant, positions in Å
C 0.86 2.20 -0.57
C 1.37 0.80 -0.33
F 2.50 0.62 -1.14
C 0.40 -0.35 -0.64
C 1.11 -1.68 -0.42
C -0.90 -0.21 0.14
N -1.82 0.71 -0.49
C -0.86 -0.18 1.64
C -1.46 -1.37 0.92
H 0.50 2.29 -1.60
H 1.67 2.90 -0.41
H 0.03 2.43 0.09
H 1.72 0.70 0.70
H 0.15 -0.26 -1.70
H 2.05 -1.70 -0.98
H 0.50 -2.51 -0.76
H 1.35 -1.83 0.64
H -2.61 0.89 0.12
H -2.19 0.29 -1.33
H 0.08 -0.33 2.13
H -1.53 0.51 2.14
H -0.93 -2.30 0.98
H -2.54 -1.46 0.93

23
transition state, 58.5 kcal/mol above the reactant
C 0.71 2.22 0.02
C 1.16 0.93 -0.62
F 1.90 1.26 -1.76
C 0.03 -0.01 -1.09
C 0.61 -1.21 -1.82
C -0.87 -0.41 0.05
N -1.82 0.37 0.53
C -0.46 -0.90 2.28
C -0.76 -1.60 0.91
H 0.01 2.74 -0.63
H 0.26 2.04 0.99
H 1.58 2.86 0.16
H 1.83 0.38 0.04
H -0.58 0.58 -1.79
H 1.31 -1.75 -1.17
H 1.16 -0.89 -2.70
H -0.17 -1.90 -2.12
H -1.86 0.14 1.59
H -1.87 1.33 0.21
H 0.17 -0.02 2.15
H 0.00 -1.58 3.00
H -1.69 -2.16 0.95
H 0.03 -2.28 0.58

23
product, -15.4 kcal/mol relative to the reactant
C 0.90 2.10 0.09
C 1.17 0.79 -0.61
F 2.02 1.05 -1.68
C -0.08 0.11 -1.15
C 0.27 -1.09 -2.03
C -1.00 -0.29 -0.01
N -2.18 0.18 0.16
C -0.37 -0.73 2.38
C -0.51 -1.32 0.98
H 0.42 2.80 -0.60
H 0.23 1.95 0.94
H 1.82 2.54 0.44
H 1.71 0.11 0.05
H -0.62 0.85 -1.76
H 0.89 -1.80 -1.49
H 0.83 -0.76 -2.90
H -0.63 -1.60 -2.36
H -1.31 -0.29 2.69
H -2.39 0.87 -0.56
H 0.39 0.05 2.41
H -0.09 -1.50 3.10
H -1.24 -2.13 1.00
H 0.43 -1.75 0.66

Bond lengths, start to saddle to product (Å; atoms in order): C6–C8 1.50, 2.32, 2.52; N7–H18 1.01, 1.09, 2.72; C8–H18 2.55, 1.88, 1.09